Easiest reactions found, calculated (gas phase, electronic energies; relative to separate molecules; products apart, ions in contact; closed-shell steps only; machine-learned potential)

**NC(=S)N=O.O=C1NC(F)O1**

| product | reaction energy (kJ/mol) | barrier (kJ/mol) |
|---|---|---|
| N=C(S)N=O.O=C1NC(F)O1 | 40 ± 3 | 145 ± 3 |

* * *

**CC(C=N)N(C)/C(N)=C/O**

| product | reaction energy (kJ/mol) | barrier (kJ/mol) |
|---|---|---|
| C[C@H]1[C@@H](N)[C@@H](O)C(=N)N1C | -129 ± 3 | 142 ± 3 |

* * *

**CC(=O)/C(C)=C(/C)CN**

| product | reaction energy (kJ/mol) | barrier (kJ/mol) |
|---|---|---|
| CC1=C(C)C(C)(O)NC1 | -37 ± 3 | 123 ± 3 |
| C/C(O)=C(C)/C(C)=C/N | 16 ± 3 | 133 ± 3 |
| CC(=C/N)/C(C)=C(/C)O | 5 ± 3 | 142 ± 3 |
| C=C(O)/C(C)=C(/C)CN | 53 ± 3 | 275 ± 3 |
| C/C=C(\C)CNC(C)=O | -58 ± 3 | 284 ± 3 |

* * *

**C[SiH](C)O.NN1CC1=S**

| product | reaction energy (kJ/mol) | barrier (kJ/mol) |
|---|---|---|
| C[Si](C)(O)N(N)CC=S | -226 ± 3 | 82 ± 3 |
| C[SiH](C)OC(=S)CNN | -168 ± 3 | 128 ± 3 |
| CN(N)[C]SO[SiH](C)C | -21 ± 3 | 173 ± 3 |

* * *

**C=C=C(C)OC(C)F**

| product | reaction energy (kJ/mol) | barrier (kJ/mol) |
|---|---|---|
| CC#CC.CC(=O)F | -36 ± 2 | 194 ± 2 |
| C=C[C-](C)/[O+]=C(/C)F | 138 ± 9 | 198 ± 3 |
| C=C=C(C)OC=C.F | 92 ± 2 | 242 ± 2 |
| C=C=C=C.CC(O)F | 107 ± 3 | 321 ± 3 |

* * *

**CC(C)(C)[NH2+]CC=O**

| product | reaction energy (kJ/mol) | barrier (kJ/mol) |
|---|---|---|
| CC(C)(C)[NH2+]/C=C/O | 37 ± 2 | 298 ± 2 |
| CC(=O)[NH2+]C(C)(C)C | -15 ± 2 | 318 ± 2 |
| C[NH2+]C(C)(C)CC=O | -19 ± 2 | 415 ± 3 |
| CC1(C)CC(C=O)[NH2+]1.[H][H] | 144 ± 2 | 508 ± 3 |